Loss of hydrogen chloride: 8 computed examples (gas phase, no zero-point energy; products apart; closed-shell steps only)

(reaction energy, barrier; kcal/mol)
C[C@@H](CN)[C@](N)(O)Cl | CC(CN)C(=N)O.Cl | 6.8 ± 0.6 | 18.9 ± 0.6
CN1C(C)(C)C1(C)Cl | C=C1N(C)C1(C)C.Cl | 27.1 ± 0.6 | 34.5 ± 0.6
O=C(Cl)[C@@]1(F)C[C@H]1O | Cl.O=C1O[C@@H]2C[C@]12F | 24.7 ± 0.6 | 47.0 ± 0.6
C[C@@H]1[C@H](N)CCN1Cl | CC1=NCCC1N.Cl | -15.8 ± 0.6 | 49.3 ± 2.1
C/C(=C/N)OC(Cl)N(C)C | CC(C=N)O[C]N(C)C.Cl | 36.3 ± 0.7 | 53.3 ± 0.7
CN/C=C(\C)OCC(S)Cl | CN/C=C(\C)O/C=C/S.Cl | 14.8 ± 0.7 | 54.5 ± 0.7
CC[C@@](C)(CCl)[C@@H](N)CS | CC[C@@]1(C)CSC[C@@H]1N.Cl | -2.3 ± 0.7 | 57.2 ± 0.7
C=C(Cl)CC(C)CN | C#CCC(C)CN.Cl | 30.4 ± 0.6 | 70.8 ± 0.6